Lowest calculated barriers found (gas phase, no zero-point energy; relative to separate molecules; products apart, ions in contact; closed-shell steps only; from a machine-learned potential)

From CC(=O)OCO/C=C/P(C)C
* C=O.CC(=O)O/C=C/P(C)C, Ea = 65.3 ± 0.8 kcal/mol, energy change 17.2 ± 0.8 kcal/mol  (loss of formaldehyde)
* C=C1OCOCC(P(C)C)O1, Ea = 70.3 ± 0.8 kcal/mol, energy change 21.2 ± 0.8 kcal/mol
* C=C(O)OCO/C=C/P(C)C, Ea = 75.6 ± 0.8 kcal/mol, energy change 28.1 ± 0.8 kcal/mol  ([1,3] hydrogen shift)
* C=C=O.CP(C)/C=C/OCO, Ea = 75.9 ± 0.8 kcal/mol, energy change 37.9 ± 0.8 kcal/mol  (loss of ketene)
* C=CP(C)C.CC(=O)OC=O, Ea = 98.1 ± 0.8 kcal/mol, energy change 6.9 ± 0.8 kcal/mol


From CC/C(C)=C(C)/C(O)=C/OC
* CC[C@]1(C)C(C)=C(O)[C@H]1OC, Ea = 36.0 ± 0.4 kcal/mol, energy change 3.3 ± 0.4 kcal/mol  (ring closure (ring of 4))


From [O-]/C(F)=N/CCCl
* O=C=NCCF.[Cl-], Ea = 19.8 ± 0.5 kcal/mol, energy change -11.1 ± 0.5 kcal/mol  (loss of chloride)
* C/C=N\C(=O)F.[Cl-], Ea = 47.5 ± 0.5 kcal/mol, energy change -12.0 ± 0.5 kcal/mol  (loss of chloride)
* O=C(F)N1CC1.[Cl-], Ea = 52.7 ± 0.5 kcal/mol, energy change 7.2 ± 0.5 kcal/mol  (loss of chloride)
* FCCCl.N#C[O-], Ea = 71.2 ± 0.5 kcal/mol, energy change 5.2 ± 0.5 kcal/mol


From C/C=C(/C)OC(=O)OCC
* C/C=C(/C)OC(=O)O.C=C, Ea = 51.2 ± 0.4 kcal/mol, energy change 18.2 ± 0.4 kcal/mol  (loss of ethylene)
* C=C=CC.CCOC(=O)O, Ea = 59.9 ± 0.4 kcal/mol, energy change 28.5 ± 0.4 kcal/mol
* CCOC(=O)C(C)C(C)=O, Ea = 62.9 ± 0.4 kcal/mol, energy change -9.3 ± 0.4 kcal/mol  ([1,3] shift of a group)
* C=CC(C)=O.CCOC=O, Ea = 64.8 ± 0.4 kcal/mol, energy change 18.8 ± 0.4 kcal/mol
* C=C1O[C@](O)(OCC)[C@@H]1C, Ea = 83.1 ± 0.4 kcal/mol, energy change 25.2 ± 0.4 kcal/mol


From CCC(=C=NO)C(C)(C)P
* CCC1(/C=N/O)PC1(C)C, Ea = 32.6 ± 0.8 kcal/mol, energy change -17.8 ± 0.7 kcal/mol
* C=C(C)P.CCC#CNO, Ea = 65.9 ± 0.7 kcal/mol, energy change 41.3 ± 0.7 kcal/mol


From CN/N=C(/CCl)C(C)=N
* C/N=N/C(CCl)=C(/C)N, Ea = 8.1 ± 0.6 kcal/mol, energy change 1.0 ± 0.6 kcal/mol  ([1,5] hydrogen shift)
* C=C(/N=N/C)C(C)=N.Cl, Ea = 36.7 ± 0.6 kcal/mol, energy change 22.3 ± 0.6 kcal/mol  (loss of hydrogen chloride)
* CNN/C(=C/Cl)C(C)=N, Ea = 64.3 ± 0.6 kcal/mol, energy change 15.4 ± 0.6 kcal/mol  ([1,3] hydrogen shift)


From O=C(Cc1ccc(Cl)cc1)OP(=O)(O)O.[SiH4]
* O=C(Cc1ccc(Cl)cc1)O[PH](O)(O)O[SiH3], Ea = 27.5 ± 1.1 kcal/mol, energy change -6.3 ± 1.1 kcal/mol  (addition)


From FC1COCSC1
* FCC1COCS1, Ea = 62.1 ± 0.5 kcal/mol, energy change 1.9 ± 0.5 kcal/mol
* C1=CSCOC1.F, Ea = 65.4 ± 0.5 kcal/mol, energy change 13.4 ± 0.5 kcal/mol  (loss of hydrogen fluoride)
* C1=COCSC1.F, Ea = 67.0 ± 0.5 kcal/mol, energy change 10.7 ± 0.5 kcal/mol  (loss of hydrogen fluoride)
* COCC(F)C=S, Ea = 72.7 ± 2.1 kcal/mol, energy change 22.6 ± 0.5 kcal/mol
* C=[O+]CC(F)C[S-], Ea = 76.6 ± 2.1 kcal/mol, energy change 73.3 ± 2.1 kcal/mol  (ring opening)
* C=S.FC1COC1, Ea = 85.2 ± 0.5 kcal/mol, energy change 50.5 ± 0.5 kcal/mol
* C=C(F)CSCO, Ea = 89.0 ± 0.5 kcal/mol, energy change 10.5 ± 0.5 kcal/mol
* CC1(F)CSCO1, Ea = 96.0 ± 0.5 kcal/mol, energy change -11.2 ± 0.5 kcal/mol
* C=C(F)COCS, Ea = 96.5 ± 0.5 kcal/mol, energy change 20.7 ± 0.5 kcal/mol


From CC1=CCCCO1
* C=C.C=CC(C)=O, Ea = 54.3 ± 0.3 kcal/mol, energy change 28.5 ± 0.3 kcal/mol  (retro-[4+2] cycloaddition)
* C=CCCC(C)=O, Ea = 71.1 ± 0.3 kcal/mol, energy change 3.2 ± 0.3 kcal/mol
* C=C=CCCCO, Ea = 83.7 ± 0.3 kcal/mol, energy change 32.4 ± 0.3 kcal/mol
* C=COC(C)C=C, Ea = 92.4 ± 0.3 kcal/mol, energy change 25.1 ± 0.3 kcal/mol
* C/C=C/CCC=O, Ea = 102.0 ± 0.3 kcal/mol, energy change 8.1 ± 0.3 kcal/mol


From C=C(/C=C/Cl)C(N)CN
* C=N.CC(=C/N)/C=C/Cl, Ea = 51.1 ± 0.6 kcal/mol, energy change 17.3 ± 0.6 kcal/mol
* CC1(/C=C/Cl)[C@H](N)[C@H]1N, Ea = 63.6 ± 0.7 kcal/mol, energy change 7.0 ± 0.6 kcal/mol
* CC1=C[C@H](Cl)NC[C@@H]1N, Ea = 73.4 ± 0.6 kcal/mol, energy change -19.5 ± 0.6 kcal/mol
* C[C@]1(/C=C/Cl)NC[C@H]1N, Ea = 78.7 ± 0.6 kcal/mol, energy change 7.6 ± 0.6 kcal/mol
* C=C(/C=C/Cl)CN.C=N, Ea = 102.6 ± 0.6 kcal/mol, energy change 24.4 ± 0.6 kcal/mol


From CC[SiH]1C=CC=C(F)O1
* CC[Si]1=CC=CC(F)O1, Ea = 50.4 ± 0.6 kcal/mol, energy change 24.5 ± 0.6 kcal/mol  ([1,5] hydrogen shift)
* F[C@H]1O[Si@H]2C=C[C@@H]1CC2, Ea = 69.2 ± 2.1 kcal/mol, energy change -4.5 ± 0.6 kcal/mol
* CCC1(F)C=CC=[SiH]O1, Ea = 71.9 ± 0.7 kcal/mol, energy change 29.1 ± 0.6 kcal/mol  ([1,5] shift of a group)
* CC[Si@]12CC=C[C@@]1(F)O2, Ea = 80.9 ± 0.7 kcal/mol, energy change 32.3 ± 0.7 kcal/mol


From CC(=O)OP(=O)(O)O.OO
* CC(=O)OP(O)(O)(O)OO, Ea = 15.4 ± 0.8 kcal/mol, energy change 0.8 ± 0.7 kcal/mol  (addition)
* CC(O)(OO)OP(=O)(O)O, Ea = 33.5 ± 0.7 kcal/mol, energy change -11.8 ± 0.7 kcal/mol  (addition)